C=CCOC with 14 partners: lowest computed barriers found (gas phase, electronic energies; reactants and products apart; closed-shell steps only)

| partner | products | barrier (eV) | reaction energy (eV) |
|---|---|---|---|
| 1-methoxybutadiene | COC[C@@H]1CCC=C[C@H]1OC | 1.09 ± 0.02 | -1.73 ± 0.02 |
| trimethylamine | COCCCCN(C)C | 3.79 ± 0.03 | -1.12 ± 0.03 |
| methanol | COCC(C)OC | 2.26 ± 0.01 | -0.84 ± 0.01 |
| diazomethane | COCC1CN=NC1 | 0.58 ± 0.03 | -1.68 ± 0.02 |
| methylborane | CB/C=C/COC.[H][H] | 0.82 ± 0.02 | -0.10 ± 0.02 |
| 1,3-butadiene | COCC1CC=CCC1 | 0.99 ± 0.02 | -1.96 ± 0.02 |
| hydrogen cyanide | CO/C=C/CC=N | 1.51 ± 0.02 | -0.62 ± 0.02 |
| boron trifluoride | COCC(F)CB(F)F | 1.48 ± 0.03 | +0.61 ± 0.03 |
| silane | COCC(C)[SiH3] | 2.26 ± 0.02 | -1.36 ± 0.02 |
| pyridine | COC[C@@H]1C[C@@H]2C=C[C@H]1N=C2 | 1.23 ± 0.03 | -0.31 ± 0.03 |
| phosphine | COCC(C)P | 2.01 ± 0.02 | -1.18 ± 0.02 |
| phosphoric acid | COCCCOP(=O)(O)O | 1.30 ± 0.03 | -0.71 ± 0.03 |
| dimethylborane | COCC(C)B(C)C | 0.10 ± 0.02 | -1.51 ± 0.02 |
| formonitrile oxide | COCC1CC=NO1 | 0.49 ± 0.02 | -2.09 ± 0.03 |